Easiest calculated reactions found for O=C(O)Cc1ccccc1, by partner (gas phase, electronic energies; relative to separate molecules)

formonitrile oxide: O=C(Cc1ccccc1)O/N=C\O, barrier 42.3 ± 0.9 kcal/mol, ΔE -28.1 ± 0.9 kcal/mol
formic acid: O=COC(O)(O)Cc1ccccc1, barrier 39.9 ± 0.5 kcal/mol, ΔE 1.6 ± 0.5 kcal/mol
furan: O=C(O)CC1=C[C@H]2C=C[C@@H]1[C@@H]1OC=C[C@H]21, barrier 41.2 ± 0.6 kcal/mol, ΔE 13.1 ± 0.6 kcal/mol
cyclopentadiene: O=C(O)CC1=CC=C[C@H]2[C@@H]1[C@@H]1C=C[C@H]2C1, barrier 32.3 ± 0.7 kcal/mol, ΔE 4.3 ± 0.7 kcal/mol
1,3-butadiene: C=CC(C)OC(=O)Cc1ccccc1, barrier 35.5 ± 0.6 kcal/mol, ΔE -14.4 ± 0.6 kcal/mol
isoprene: C=C(C)[C@H]1C[C@@H]2C=C[C@@]1(CC(=O)O)C=C2, barrier 36.1 ± 0.6 kcal/mol, ΔE 5.6 ± 0.6 kcal/mol
hydrogen bromide: OC(O)(Br)Cc1ccccc1, barrier 21.5 ± 0.8 kcal/mol, ΔE 1.9 ± 0.8 kcal/mol
dimethylborane: CB(C)OC(O)Cc1ccccc1, barrier 4.3 ± 0.9 kcal/mol, ΔE -39.6 ± 0.9 kcal/mol
water: OC(O)(O)Cc1ccccc1, barrier 40.9 ± 0.5 kcal/mol, ΔE 0.9 ± 0.4 kcal/mol
phosphaethene: CPOC(=O)Cc1ccccc1, barrier 12.7 ± 0.8 kcal/mol, ΔE -33.4 ± 0.8 kcal/mol